[3+2] cycloaddition, calculated (gas phase, electronic energies; relative to separate molecules; closed-shell steps only; machine-learned potential)

barrier, reaction energy in kJ/mol
C=[O+][O-].FC(F)(F)c1ccccc1 | FC(F)(F)C1=CC=C[C@@H]2OOC[C@H]12 | 28 ± 4 | -137 ± 4
C=[O+][O-].Oc1ccccc1 | O[C@@]12C=CC=C[C@@H]1OOC2 | 49 ± 2 | -125 ± 2
C=[N+](C)[O-].OCc1ccccc1 | CN1C[C@@H]2C(CO)=CC=C[C@@H]2O1 | 99 ± 4 | 5 ± 4
C=[N+]=[N-].NC(=O)c1ccccc1 | NC(=O)C1=C[C@@H]2N=NC[C@@H]2C=C1 | 107 ± 4 | -15 ± 4
C=[N+]=[N-].c1ccccc1 | C1=C[C@@H]2CN=N[C@@H]2C=C1 | 113 ± 3 | -14 ± 3
O=[N+]([O-])O.Sc1ccccc1 | ON1O[C@H]2C=C(S)C=C[C@H]2O1 | 191 ± 3 | 100 ± 3